Computed reactions, easiest found (electronic energies, gas phase; products in contact; closed-shell steps only; machine-learned potential, ±0.9 kcal/mol)

reaction, reaction energy, barrier (kcal/mol)
COP(=O)(OC)OC[SiH3-]OC(C)=O >> CC(=O)[O-].COP(=O)(OC)C(O)[SiH3]  20.9  83.7